Isomers by computed energy, kcal/mol (gas phase, no zero-point energy; best shapes found; machine-learned potential, ±0.7 kcal/mol)

| isomer | energy |
|---|---|
| CCCC(CN)C(N)=O | 0.0 |
| CCCC(CN)C(=N)O | 12.7 |
| CCC/C(CN)=C(\N)O | 20.5 |

---

| isomer | energy |
|---|---|
| C=CCB1OCN=C1CC | 0.0 |
| C=C1C[B-]12OC[NH+]=C2CC | 48.1 |
| C=C1CB1OC/N=C/CC | 54.4 |
| C=C1C[B-]12[OH+]CN=C2CC | 63.0 |

---

| isomer | energy |
|---|---|
| COP(=O)(OC)O/C=C\SC | 0.0 |
| COP(=O)(OC)C(C=O)SC | 10.3 |
| C=S=CCOP(=O)(OC)OC | 30.9 |
| COP(=O)(OC)OCC#SC | 42.0 |
| COP1(O)(OC)O/C1=C\SC | 50.7 |

---

| isomer | energy |
|---|---|
| CC(=O)/C(C)=C\N=C=O | 0.0 |
| C=C(CN=C=O)C(C)=O | 3.4 |
| C=C(/C=N/C=O)C(C)=O | 20.3 |